Calculated start, saddle point and product (electronic energies, gas phase; ±0.6 kcal/mol)

CC(N)([O-])CCC#N → CC(N)(O)C[CH-]C#N ([1,4] hydrogen shift)

Start (Å)
C -0.39 -0.66 -0.56
C 0.48 -0.13 0.63
O -0.25 0.03 1.74
N 1.13 1.15 0.13
C 1.65 -1.11 0.82
C -1.76 0.01 -0.53
C -1.86 1.23 -1.33
N -1.96 2.19 -1.97
H -0.54 -1.73 -0.38
H 0.11 -0.54 -1.52
H 1.53 1.54 0.98
H 0.36 1.79 -0.07
H 2.35 -0.69 1.55
H 1.26 -2.04 1.23
H 2.19 -1.31 -0.11
H -2.56 -0.65 -0.86
H -1.90 0.26 0.54

Saddle point (Å), 6.9 kcal/mol above the start
C -0.35 -0.61 -0.71
C 0.50 -0.11 0.51
O -0.37 0.13 1.54
N 1.23 1.10 0.07
C 1.55 -1.14 0.90
C -1.74 -0.01 -0.50
C -2.01 1.19 -1.23
N -2.20 2.21 -1.77
H -0.43 -1.69 -0.65
H 0.13 -0.35 -1.65
H 1.53 1.56 0.92
H 0.54 1.74 -0.32
H 2.19 -0.75 1.69
H 1.05 -2.04 1.28
H 2.18 -1.41 0.05
H -2.56 -0.71 -0.62
H -1.39 0.22 0.79

Product (Å), +0.6 kcal/mol from the start
C -0.41 -0.68 -0.66
C 0.47 -0.15 0.50
O -0.36 -0.04 1.65
N 1.03 1.14 0.10
C 1.61 -1.08 0.84
C -1.75 0.01 -0.70
C -1.86 1.23 -1.38
N -1.90 2.28 -1.90
H -0.57 -1.74 -0.47
H 0.18 -0.59 -1.58
H 1.31 1.62 0.94
H 0.29 1.70 -0.32
H 2.23 -0.64 1.62
H 1.21 -2.03 1.21
H 2.22 -1.26 -0.04
H -2.63 -0.62 -0.76
H -1.22 0.19 1.24

Changing bonds at start, saddle and product (Å; atoms numbered as listed): C6–H17 1.10, 1.36, 2.01; O3–H17 2.06, 1.27, 0.99